Easiest reactions found, calculated (gas phase, no zero-point energy; products apart)

**CCC(O)/C=C/C(=O)[SiH3]**

| product | barrier (kcal/mol) | reaction energy (kcal/mol) | kind |
|---|---|---|---|
| CC[C@@H](O)C[C@H]1[SiH2]C1=O | 54.5 ± 0.7 | 20.9 ± 0.6 |  |
| C[C@@H]1[C@H](O)[C@H]1/C=C(\O)[SiH3] | 56.4 ± 0.6 | 12.8 ± 0.6 |  |
| CCC(O)C=C=C(O)[SiH3] | 69.4 ± 0.6 | 18.6 ± 0.6 | [1,3] hydrogen shift |
| C/C=C/C=C/C(=O)[SiH3].O | 71.7 ± 0.6 | 7.0 ± 0.6 | loss of water |
| CCC=C=CC(=O)[SiH3].O | 73.7 ± 0.6 | 22.1 ± 0.6 | loss of water |
| C[C@@H]1[C@H](O)[C@H]1/C=C(/O)[SiH3] | 94.1 ± 2.1 | 16.1 ± 0.6 |  |

---

**BOC#CN1[C@@H](C)N[C@@H]1C**

| product | barrier (kcal/mol) | reaction energy (kcal/mol) | kind |
|---|---|---|---|
| BOC=C=NC(C)NC=C | 32.2 ± 0.7 | -25.9 ± 0.7 |  |